Computed reactions and their energies (electronic energies, gas phase; reactants and products apart; closed-shell steps only)

reaction, reaction energy (kJ/mol)
C=NCC#COCC -> C=C.C=NCC=C=O | -45 ± 2
C=NCC#COCC -> C#N.C=C=COCC | -23 ± 2
C=NCC#COCC -> CCOC1=CC=NC1 | -217 ± 2
C=NCC#COCC -> C=NC/C=[C-]/[O+]=C\C | 156 ± 2
C[C@H]1OOCO[C@@H]1O -> C[C@@H](O)[C@@H](O)OC=O | -286 ± 1
C[C@H]1OOCO[C@@H]1O -> CC(C=O)OOCO | 31 ± 1
C[C@H]1OOCO[C@@H]1O -> C[C@@]1(O)OCO[C@@H]1O | -259 ± 1
C[C@H]1OOCO[C@@H]1O -> C=CC(O)OCOO | 67 ± 1
CO[C@]1(O)C[C@H](O)N1CN -> COC(=O)CC(O)NCN | -112 ± 3
CO[C@]1(O)C[C@H](O)N1CN -> COC(O)(CC=O)NCN | -35 ± 3
CO[C@]1(O)C[C@H](O)N1CN -> COC(=O)N(CN)C(C)O | -137 ± 3
CO[C@]1(O)C[C@H](O)N1CN -> C=CO.CO/C(O)=N\CN | 42 ± 3
CO[C@]1(O)C[C@H](O)N1CN -> COC(C)(O)N(C=O)CN | -87 ± 3
C=NC(=S)SN.COC(O)(O)Br -> NS/C(S)=N/CCOC(O)(O)Br | -83 ± 4